Addition, calculated reaction energy and barrier (gas phase, no zero-point energy; relative to separate molecules; closed-shell steps only; machine-learned potential)

(reaction energy, barrier; kcal/mol)
N=C=C1CC1Cl.O=C(Cl)C1=NS1 | N#C[C@]1([C@@](O)(Cl)C2=NS2)C[C@@H]1Cl | -46.6 ± 0.8 | 4.9 ± 0.8
CS/C=C(\C)N.C[C@H](Cl)[C@H]1C=N1 | CS[C@@H]([C@H](C)N)[C@@H]1N=C1[C@H](C)Cl | -22.5 ± 0.8 | 22.0 ± 0.8
C=CC(C)C=O.CP1CCC1=O | C/C(C=O)=C/CC1(O)CCP1C | -16.9 ± 0.8 | 28.9 ± 0.8
CC(=S)CCF.ClC1=CCCO1 | C=C(CCF)SC1(Cl)CCCO1 | -21.9 ± 0.8 | 28.9 ± 0.8
C#CC(C)Cl.N=C(F)C=O | CC(Cl)=C=CC(N)(F)C=O | -22.1 ± 0.7 | 29.3 ± 0.7
C#CC(=O)C=S.CC1=NC/1=N\CF | C=C(C(=O)C=S)C1(/N=C/F)N=C1C | -55.0 ± 0.9 | 29.9 ± 0.9
C/C(=C/O)CS.C=C(Cl)C(=O)Cl | C[C@@](C=O)(CS)[C@@](C)(Cl)C(=O)Cl | -26.2 ± 0.8 | 30.2 ± 0.8
C=CC(C)C=O.CP1CCC1=O | C/C(C=O)=C\CC1(O)CCP1C | -17.9 ± 0.8 | 31.8 ± 0.8
C=C1N[SiH]1C.S/C=C\CS | C=C1N[Si@]1(C)[C@H](S)CCS | -31.7 ± 0.7 | 33.1 ± 0.7
C=C1ONC1O.C=NCONC | CNOCNCCC1=C(O)NO1 | -16.7 ± 0.9 | 38.1 ± 0.9
Cl/C=N\Cl.NC1C=C1CBr | NC1=CC1(CBr)N(Cl)CCl | -22.3 ± 0.7 | 38.5 ± 0.7
FSC1NO1.O=c1[nH]scc1Cl | O[C@]1(N2O[C@H]2SF)NSC=C1Cl | +5.5 ± 0.8 | 39.2 ± 0.8
COC(=S)CBr.O=c1ccos1 | CO/C(=C/Br)SC1CC(=O)SO1 | +5.6 ± 0.8 | 39.5 ± 0.8
C#CC(C)Cl.N=C(F)C=O | CC(Cl)=C=COCC(=N)F | -12.6 ± 0.7 | 40.1 ± 0.7
C/C=C\CNS.NC(=O)n1cnc(=O)s1 | CCC(CNS)OC(=N)n1cnc(=O)s1 | -0.5 ± 1.1 | 44.7 ± 1.1
C/C=C\CNS.NC(=O)n1cnc(=O)s1 | CC(CCNS)OC(=N)n1cnc(=O)s1 | -1.3 ± 1.1 | 45.6 ± 1.1
ClC1C=CC=C1.N=C=C1NCO1 | N=C=C1N[C@H]([C@@H]2C=CC[C@H]2Cl)O1 | -29.8 ± 0.8 | 46.5 ± 2.2
COC#CPC.O=c1[nH]c(F)no1 | COC(=C=PC)OC1NC(F)=NO1 | +5.4 ± 0.9 | 48.7 ± 0.9
C/C(N)=N/O.N=C/C(Cl)=C\N | C/C(N)=N/O[C@H](N)[C@H](Cl)C=N | -12.5 ± 0.8 | 48.9 ± 0.8
C/C(N)=N/O.N=C/C(Cl)=C\N | C[C@](N)(N=O)[C@@](Cl)(C=N)CN | +12.4 ± 0.8 | 49.2 ± 0.8
CN1OC1(F)S.NB1CC=C1Cl | CN1O[C@]1(F)S[C@H]1CB(N)[C@@H]1Cl | -24.4 ± 0.8 | 50.3 ± 0.9
C/C=C(/F)C=O.C[C@H]1[C@H](N)[C@H]1Cl | CC/C(F)=C\O[C@@]1(N)[C@@H](Cl)[C@H]1C | -9.7 ± 0.8 | 50.4 ± 2.2
C=CC(N)(N)N.N=CSCO | CC(OCSC=N)C(N)(N)N | -15.5 ± 0.8 | 56.3 ± 0.8
CC1(Cl)CSC1.N=C1C=C1N=O | C[C@]1(Cl)CS[C@@H]1[C@@H]1C(N)=C1N=O | -37.0 ± 0.8 | 66.2 ± 0.8
C#CC(C)Cl.N=C(F)C=O | C=C(/N=C(/F)C=O)C(C)Cl | -35.2 ± 0.7 | 80.9 ± 0.7